Lowest calculated barriers found (electronic energies, gas phase; reactants and products apart; closed-shell steps only; from a machine-learned potential, ±0.6 kcal/mol)

COCC#CC(C)F
1. C=C=CC(C)F.C=O; energy change 6.3 kcal/mol, barrier 47.9 kcal/mol
2. C=CC#CCOC.F; energy change 11.6 kcal/mol, barrier 60.7 kcal/mol
3. CC=C=C(F)COC; energy change 1.4 kcal/mol, barrier 63.1 kcal/mol
4. CC=C=C=COC.F; energy change 16.3 kcal/mol, barrier 69.5 kcal/mol
CCC(=O)C(C)(Cl)ON
1. C=C(ON)C(=O)CC.Cl; energy change 19.1 kcal/mol, barrier 39.9 kcal/mol
2. CC/C(O)=C(/C)Cl.N=O; energy change 39.4 kcal/mol, barrier 52.1 kcal/mol
3. C/C=C(\O)C(C)(Cl)ON; energy change 7.9 kcal/mol, barrier 75.0 kcal/mol
CCCC1CCC1=C=O
1. O=C1CCC[C@@H]2CC[C@H]12; energy change -27.4 kcal/mol, barrier 62.2 kcal/mol
2. C[C@@H]1C[C@H]2CC[C@@H]2C1=O; energy change -4.5 kcal/mol, barrier 68.9 kcal/mol
3. CCCC1CC=C1C=O; energy change -1.9 kcal/mol, barrier 83.0 kcal/mol
C=CSF.NCC(=O)CP
1. CC(O/C(=C\N)CP)SF; energy change -6.0 kcal/mol, barrier 34.0 kcal/mol
2. CC(O/C(=C\P)CN)SF; energy change -2.6 kcal/mol, barrier 39.3 kcal/mol